Lowest calculated barriers found (electronic energies, gas phase; reactants and products apart; machine-learned potential, ±1.8 kJ/mol)

# C=C(OCO)C(O)CC
→ C=O.CCC(O)C(C)=O: barrier 150 kJ/mol   reaction energy 5 kJ/mol  (loss of formaldehyde)
→ C=C(/C=C/C)OCO.O: barrier 302 kJ/mol   reaction energy 42 kJ/mol  (loss of water)
→ C=C=C(O)CC.OCO: barrier 371 kJ/mol   reaction energy 121 kJ/mol
→ C=C(C=O)OCO.CC: barrier 376 kJ/mol   reaction energy 57 kJ/mol  (loss of ethane)


# C/C(C=S)=N/S.SC1=CN1
→ C[C@](C=S)(NS)[C@H]1NC1=S: barrier 20 kJ/mol   reaction energy -233 kJ/mol  (addition)


# C=C=C1COC1=C=COC=C
→ C#CC1(CC=O)OCC1=C=C: barrier 145 kJ/mol   reaction energy -53 kJ/mol  ([3,3] sigmatropic shift)
→ C=COC=C=C1OC=C1C=C: barrier 389 kJ/mol   reaction energy -29 kJ/mol  ([1,3] hydrogen shift)